Easiest reactions found, calculated (electronic energies, gas phase; products apart)

**C[C@H]1C[C@]12CCN(C=S)O2**

| product | barrier (kcal/mol) | reaction energy (kcal/mol) | kind |
|---|---|---|---|
| CC1CC(=O)CC/N=C\S1 | 36.3 ± 2.1 | -48.9 ± 0.7 |  |

**C=NC1(N)CNCN1C**

| product | barrier (kcal/mol) | reaction energy (kcal/mol) | kind |
|---|---|---|---|
| C=NC(=N)CNCNC | 54.1 ± 0.6 | 6.7 ± 0.6 |  |
| C=N.CN1CNCC1=N | 60.5 ± 0.6 | 7.2 ± 0.6 |  |
| C=NCC(N)(N=C)NC | 61.0 ± 0.6 | 11.7 ± 0.6 |  |
| C=NC1=CNCN1C.N | 64.3 ± 0.6 | 17.6 ± 0.6 | loss of ammonia |
| C=N[C@H]1[C@@H](N)NCN1C | 107.3 ± 0.7 | 1.2 ± 0.6 |  |